Computed reactant, transition state and product (electronic energies, gas phase; machine-learned potential, ±0.5 kcal/mol)

N#CC(N)(N=C=O)[NH+]=[SiH-] → N#C[C-](N)[N+]#[SiH].N=C=O (loss of isocyanic acid)

Reactant (Å):
N -1.1 0.1 0.5
C 0.2 -0.3 0.2
N 0.6 -0.6 -1.2
C -0.2 -0.8 -2.1
O -0.8 -0.9 -3.1
N 1.1 0.8 0.6
Si 1.0 2.4 1.1
N 0.7 -2.4 1.7
C 0.5 -1.5 1.0
H -1.4 1.0 0.0
H -1.8 -0.6 0.2
H 2.1 0.4 0.6
H -0.5 2.6 0.8

Transition state (Å), 31 kcal/mol above it:
N -1.4 0.2 0.4
C -0.2 -0.1 0.6
N 1.8 -0.9 -1.0
C 1.0 -1.0 -2.0
O 0.2 -1.1 -2.8
N 0.8 0.9 0.6
Si 0.7 2.6 0.8
N 0.2 -2.5 1.3
C 0.2 -1.5 0.8
H -1.7 1.1 0.2
H -2.1 -0.6 0.4
H 1.7 0.4 0.2
H -0.8 2.7 1.0

Product (Å), at -2 kcal/mol:
N -1.6 -0.2 0.0
C -0.6 -0.2 0.9
N 1.6 -0.4 -1.3
C 1.0 -0.5 -2.4
O 0.4 -0.7 -3.4
N 0.0 0.9 1.2
Si 1.1 2.2 1.1
N 0.1 -2.5 1.9
C -0.2 -1.4 1.4
H -2.1 0.6 -0.3
H -2.2 -1.1 -0.0
H 2.1 0.4 -1.0
H 0.6 2.9 2.3

Changing bonds at start, saddle and product (Å; atoms numbered as listed): C2–N3 1.47, 2.62, 3.15; N6–H12 1.01, 1.05, 3.04; N3–H12 2.56, 1.78, 1.01


O=[N+]([O-])OCCCl → O=CCCl.O=NO

Reactant (Å):
C 0.5 0.6 -0.3
O -0.2 -0.3 -1.2
N -0.2 -1.7 -0.8
O -0.8 -2.4 -1.6
O 0.4 -1.9 0.2
C -0.4 0.9 0.9
Cl 0.5 2.1 1.9
H 1.4 0.1 -0.0
H 0.7 1.5 -0.9
H -1.3 1.3 0.6
H -0.5 0.0 1.5

Transition state (Å), 45 kcal/mol above it:
C 0.0 0.6 -0.5
O -0.6 -0.2 -1.2
N 0.4 -1.9 -0.8
O 0.2 -3.0 -1.1
O 1.2 -1.5 0.1
C -0.7 1.1 0.8
Cl 0.4 1.8 1.9
H 0.9 -0.2 0.0
H 0.8 1.3 -0.9
H -1.4 1.9 0.5
H -1.2 0.3 1.3

Product (Å), at -24 kcal/mol:
C 0.4 1.5 -0.6
O 0.3 0.6 -1.4
N -0.7 -2.9 -0.9
O -0.9 -3.9 -0.2
O -0.3 -1.8 -0.1
C 0.2 1.3 0.9
Cl 1.2 2.4 1.8
H -0.1 -1.1 -0.8
H 0.6 2.5 -0.9
H -0.9 1.5 1.1
H 0.4 0.3 1.2

Changing bonds at start, saddle and product (Å; atoms numbered as listed): C1–H8 1.09, 1.31, 2.67; O2–N3 1.41, 2.02, 3.69; O5–H8 2.33, 1.31, 0.98


O=S(=O)([O-])OC[SiH3] → C[SiH2]OS(=O)(=O)[O-]

Reactant (Å):
C -0.2 -0.6 0.9
O 0.9 -1.2 0.1
S 1.5 -0.1 -0.9
O 2.2 0.9 -0.1
O 0.3 0.4 -1.5
O 2.3 -0.9 -1.8
Si -1.3 0.6 0.1
H 0.3 -0.2 1.8
H -0.8 -1.5 1.3
H -2.1 0.1 -1.0
H -0.9 2.0 0.0
H -2.3 0.6 1.2

Transition state (Å), 27 kcal/mol above it:
C -0.4 -0.5 1.0
O 1.1 -1.2 0.2
S 1.5 -0.2 -0.8
O 2.2 0.9 -0.2
O 0.2 0.4 -1.4
O 2.2 -0.8 -1.9
Si -1.1 0.6 -0.2
H 0.1 -0.2 1.9
H -0.9 -1.5 1.1
H -2.2 0.2 -1.0
H -1.0 2.1 0.1
H -1.9 0.4 1.3

Product (Å), at -47 kcal/mol:
C -1.0 -0.1 1.4
O 1.8 -1.8 -0.4
S 1.7 -0.4 -0.9
O 1.8 0.6 0.1
O 0.1 -0.3 -1.4
O 2.4 -0.2 -2.1
Si -0.9 0.6 -0.4
H -0.1 -0.0 1.9
H -1.3 -1.2 1.3
H -2.2 0.4 -1.0
H -0.6 2.0 -0.3
H -1.8 0.4 1.9

Changing bonds at start, saddle and product (Å; atoms numbered as listed): C1–O2 1.43, 1.87, 3.68; Si7–H12 1.52, 1.75, 2.46; C1–H12 2.55, 1.79, 1.09; O5–Si7 2.25, 1.75, 1.64